Easiest reactions found, calculated (gas phase, electronic energies; reactants and products apart; closed-shell steps only)

# S=CC(Br)C1=NON1

| product | reaction energy (kcal/mol) | barrier (kcal/mol) | kind |
|---|---|---|---|
| N=C(N=O)C(Br)C=S | -25.3 ± 0.6 | 25.8 ± 2.1 | ring opening |
| S[C@@H]1[C@H](Br)C2=NON21 | 30.3 ± 0.6 | 43.7 ± 0.7 |  |
| O=N/C(=C/C=S)NBr | -10.4 ± 0.6 | 49.9 ± 2.2 |  |
| BrC1CSN2ON=C12 | 2.6 ± 0.6 | 63.3 ± 2.1 |  |
| N=C([NH+]=O)/C(Br)=C\[S-] | -18.1 ± 0.6 | 64.0 ± 0.6 |  |

# C=NC(Cl)=C=COCC

| product | reaction energy (kcal/mol) | barrier (kcal/mol) | kind |
|---|---|---|---|
| CCO/C=C1\CN=C1Cl | -13.7 ± 0.6 | 32.6 ± 0.6 | ring closure (ring of 4) |
| CCOC#C/C(Cl)=N\C | 3.7 ± 0.6 | 40.8 ± 0.6 | [1,5] hydrogen shift |
| C=C.C=N/C(Cl)=C/C=O | -5.9 ± 0.6 | 51.2 ± 0.7 | loss of ethylene |
| [CH]/N=C(Cl)/C=C/OCC | 12.8 ± 0.6 | 51.2 ± 0.7 | [1,4] hydrogen shift |
| C#C/C(Cl)=N\COCC | 1.7 ± 0.6 | 53.9 ± 0.6 | [1,5] shift of a group |
| C#CC(Cl)N=C.CC=O | 12.3 ± 0.6 | 55.9 ± 0.7 | loss of acetaldehyde |

# C=C1CSC2CC(C)=C1C2

| product | reaction energy (kcal/mol) | barrier (kcal/mol) | kind |
|---|---|---|---|
| C=C1CC2CC1=C(C)CS2 | -2.8 ± 0.7 | 27.9 ± 0.7 | [1,5] hydrogen shift |
| C1C[C@@H]2C[C@H]3CC2=C1CS3 | -19.1 ± 0.7 | 63.4 ± 0.7 |  |
| CC1=C2[C@@H]3[C@H](C1)SC[C@]23C | 15.2 ± 0.7 | 101.0 ± 0.7 |  |

# C/C=C(\S)C(C)N

| product | reaction energy (kcal/mol) | barrier (kcal/mol) | kind |
|---|---|---|---|
| CCC(=S)C(C)N | -1.0 ± 0.5 | 56.3 ± 0.5 |  |
| C=CC(=S)C(C)N.[H][H] | 34.4 ± 0.5 | 58.5 ± 0.5 | loss of hydrogen |
| C=C/C(S)=C/C.N | 15.7 ± 0.5 | 74.5 ± 0.5 | loss of ammonia |
| C/C=C/S.CC=N | 22.8 ± 0.5 | 83.6 ± 2.1 |  |
| C/C=C\S.CC=N | 22.4 ± 0.5 | 85.8 ± 0.5 |  |
| CC=C=C(C)N.S | 32.8 ± 0.5 | 87.2 ± 0.5 | loss of hydrogen sulfide |

# C/C=C1/SSN=CC1C

| product | reaction energy (kcal/mol) | barrier (kcal/mol) | kind |
|---|---|---|---|
| C/C=C1/SS2=NC2C1C | 31.4 ± 0.7 | 43.8 ± 0.7 | ring closure (ring of 3) |
| C[C@@H]1C=NS[C@@H](C)C1=S | -0.5 ± 0.6 | 45.5 ± 2.1 | [1,3] shift of a group |
| C/C=C1/SSN2CC12C | 17.2 ± 0.6 | 56.6 ± 0.6 |  |
| C[C@@H]1C(=S)[C@H](C)[C@H]1N=S | 35.2 ± 2.1 | 58.7 ± 0.7 | [3,3] sigmatropic shift |
| C[C@@H]1C(=S)[C@@H](C)C1N=S | 37.3 ± 2.1 | 59.0 ± 0.7 | [3,3] sigmatropic shift |
| C/C=C(S)\C(C)=C/N=S | 32.3 ± 2.1 | 63.4 ± 0.6 |  |
| C=CC(=S)C(C)/C=[NH+]\[S-] | 24.3 ± 0.6 | 69.3 ± 0.6 |  |
| C/C=C/C(C)=C\N=S=S | 9.2 ± 0.6 | 81.2 ± 0.7 |  |

# C[C@@](N)(O)[C@@H]1N[C@H]1O

| product | reaction energy (kcal/mol) | barrier (kcal/mol) | kind |
|---|---|---|---|
| C[C@@](N)(O)[C@H](N)C=O | -19.1 ± 0.6 | 42.9 ± 0.6 |  |
| CC(N)(O)/C=N/CO | -10.5 ± 0.6 | 72.3 ± 0.6 |  |

# CCCC1CN(N)CN1C

| product | reaction energy (kcal/mol) | barrier (kcal/mol) | kind |
|---|---|---|---|
| CCCC1C=NCN1C.N | -13.5 ± 0.7 | 67.5 ± 0.7 | loss of ammonia |

# CCCCC1=C(N=O)CC1O

| product | reaction energy (kcal/mol) | barrier (kcal/mol) | kind |
|---|---|---|---|
| CCC/C=C1/C(=N\O)CC1O | -17.6 ± 2.1 | 24.7 ± 2.1 | [1,5] hydrogen shift |
| C[C@@H]1CC[C@@H]2C(=NO1)C[C@H]2O | -23.6 ± 2.1 | 56.0 ± 2.1 |  |
| CCCCC1=C(O)C/C1=N\O | -21.4 ± 2.2 | 67.7 ± 2.1 | [1,5] hydrogen shift |
| CCCC/C(C=O)=C(/C)N=O | -17.6 ± 2.1 | 79.5 ± 2.1 |  |
| CCCC/C=C(/CC=O)N=O | -15.2 ± 2.1 | 80.4 ± 2.1 |  |

# CC1(N)COC(CO)=CN1

| product | reaction energy (kcal/mol) | barrier (kcal/mol) | kind |
|---|---|---|---|
| CC1=NC=C(CO)OC1.N | 12.3 ± 0.7 | 49.9 ± 0.7 | loss of ammonia |
| CC1([NH3+])COC(CO)=C[N-]1 | 46.4 ± 0.7 | 51.7 ± 0.7 | [1,3] hydrogen shift |
| C=C(C)N.N=CC(=O)CO | 18.0 ± 0.7 | 55.0 ± 0.7 | retro-[4+2] cycloaddition |
| CC(=N)COC(C=N)CO | 17.7 ± 0.7 | 57.2 ± 0.7 |  |
| C=C(N)COC(C=N)CO | 19.7 ± 0.7 | 69.6 ± 0.7 |  |
| CC1([NH3+])[CH-]OC(CO)=CN1 | 73.9 ± 0.7 | 76.8 ± 0.7 | [1,3] hydrogen shift |
| CC(N)(CO)NC=C=CO | 27.4 ± 0.7 | 88.7 ± 0.7 |  |

# CC(Br)(CO)O/N=C/O

| product | reaction energy (kcal/mol) | barrier (kcal/mol) | kind |
|---|---|---|---|
| CC(Br)(CO)ONC=O | -7.2 ± 0.6 | 41.9 ± 0.6 | [1,3] hydrogen shift |
| C[C@@]1(Br)CO[C@H](O)NO1 | -1.0 ± 0.6 | 58.3 ± 0.7 |  |
| C=C(Br)CO.O=NCO | 43.3 ± 0.6 | 71.8 ± 0.6 |  |
| C=C(Br)CO.O/C=N/O | 25.0 ± 0.6 | 76.9 ± 0.7 |  |

# CCC(=C=CCN)OC

| product | reaction energy (kcal/mol) | barrier (kcal/mol) | kind |
|---|---|---|---|
| C=O.CCC#CCCN | 10.9 ± 0.6 | 50.7 ± 0.6 | loss of formaldehyde |
| C#CC(CC)OC.C=N | 27.6 ± 0.6 | 54.8 ± 0.7 |  |
| C=C.COC#CCCN | 37.3 ± 0.6 | 66.3 ± 0.7 | loss of ethylene |

# C=C(S)C1=NC1.O=N[C@@]12C[C@@H]1O2

| product | reaction energy (kcal/mol) | barrier (kcal/mol) | kind |
|---|---|---|---|
| O=N[C@]12O[C@H]1[C@@H]2C/C(S)=C1/CN1 | -19.9 ± 0.9 | 53.0 ± 1.0 | addition |